Addition, calculated (gas phase, no zero-point energy; relative to separate molecules; closed-shell steps only; machine-learned potential, ±0.8 kcal/mol)

(barrier, reaction energy; kcal/mol)
- O=C=C1CC1F.OC1CNO1 → O=C(O[C@@H]1CNO1)[C@H]1C[C@@H]1F: 33, -47
- O=C1CNC1Cl.OC1=C(Cl)OC1 → O=C1CO[C@@]1(Cl)O[C@H]1CN[C@H]1Cl: 34, -31
- C/N=C/C(=O)F.O=CC12CN1N2 → C=N[C@@H](C(=O)F)[C@@H](O)[C@@]12CN1N2: 37, -14
- C1NNCON1.CC(=O)C(=N)Cl → CC(O)(C(=N)Cl)N1CONCN1: 38, -6
- COC(=O)SC.OC#CNO → COC(O)(SC)N(O)C#CO: 44, 7
- C=CC(S)C=C.CC(=N)SN → C=C[C@@H](S)[C@H](C)NSC(C)=N: 57, -21